Calculated start, saddle point and product (electronic energies, gas phase; machine-learned potential, ±0.5 kcal/mol)

O=C=[B-]1POC1=[SH+] → O=C(S)[B-](=P)C#[O+] (ring opening)

9
reactant, positions in Å
O -2.147 -2.017 -1.584
C -1.397 -1.246 -1.180
B -0.433 -0.286 -0.689
P 0.758 1.134 -1.231
O 0.855 1.117 0.520
C -0.069 0.142 0.679
S -0.539 -0.259 2.297
H 1.934 0.370 -1.437
H 0.266 0.644 2.870

9
transition state, 17.9 kcal/mol above the reactant
O -2.513 -1.421 -1.575
C -1.538 -0.947 -1.196
B -0.301 -0.346 -0.735
P 0.823 0.849 -1.618
O 0.757 1.194 0.619
C 0.075 0.131 0.672
S -0.263 -0.644 2.197
H 2.045 0.401 -1.073
H 0.145 0.383 2.958

9
product, -13.1 kcal/mol relative to the reactant
O -2.050 -1.704 -1.417
C -1.225 -1.009 -1.066
B -0.108 -0.068 -0.700
P 0.656 0.573 -2.199
O 1.115 0.984 1.174
C 0.240 0.232 0.822
S -0.786 -0.646 2.010
H 1.584 1.361 -1.469
H -0.198 -0.124 3.094

Bond lengths, start to saddle to product (Å; atoms in order): P4-O5 1.75, 2.26, 3.43


C/C=C(\C)C(C)C(F)=S → C=C[C@]1(C)[C@H](C)[C@]1(F)S

20
reactant, positions in Å
C -2.335 0.129 -1.250
C -0.890 -0.080 -0.922
C -0.235 0.346 0.164
C -0.862 1.133 1.279
C 1.247 0.021 0.352
C 1.998 -0.348 -0.917
C 1.367 -1.056 1.400
F 1.242 -0.531 2.631
S 1.574 -2.634 1.215
H -2.824 0.847 -0.598
H -2.444 0.476 -2.278
H -2.879 -0.814 -1.176
H -0.339 -0.652 -1.657
H -1.866 1.462 1.034
H -0.260 2.013 1.509
H -0.917 0.541 2.193
H 1.713 0.907 0.793
H 1.907 0.453 -1.647
H 1.620 -1.271 -1.351
H 3.052 -0.502 -0.692

20
transition state, 46.1 kcal/mol above the reactant
C -2.023 -0.741 -0.718
C -0.852 -0.032 -0.981
C -0.156 0.603 0.067
C -0.893 1.499 1.041
C 1.320 0.370 0.204
C 2.145 -0.046 -0.985
C 0.647 -0.697 1.013
F 0.561 -0.353 2.332
S 0.170 -2.267 0.624
H -2.645 -0.444 0.120
H -2.540 -1.237 -1.529
H -1.240 -1.730 -0.101
H -0.291 -0.338 -1.856
H -1.723 1.978 0.529
H -0.228 2.277 1.410
H -1.280 0.965 1.907
H 1.813 1.093 0.846
H 2.222 0.773 -1.699
H 1.716 -0.911 -1.485
H 3.146 -0.319 -0.657

20
product, 15.8 kcal/mol relative to the reactant
C -2.262 0.084 -1.130
C -1.027 -0.309 -0.811
C -0.236 0.227 0.319
C -0.906 1.283 1.163
C 1.285 0.341 0.156
C 2.010 0.048 -1.128
C 0.710 -0.715 1.039
F 0.840 -0.482 2.389
S 0.883 -2.426 0.635
H -2.791 0.842 -0.569
H -2.773 -0.353 -1.973
H -0.378 -2.775 0.918
H -0.558 -1.077 -1.411
H -1.152 2.147 0.546
H -0.255 1.608 1.969
H -1.827 0.902 1.604
H 1.695 1.161 0.733
H 1.935 0.898 -1.805
H 1.608 -0.825 -1.634
H 3.066 -0.137 -0.932

Changing bonds at start, saddle and product (Å; atoms numbered as listed): C1-H12 1.09, 1.40, 3.99; C3-C7 2.46, 1.80, 1.52; S9-H12 5.37, 1.67, 1.34


[NH+]#CCC(F)F → N=C(F)C[CH+]F ([1,3] shift of a group)

10
reactant, positions in Å
C -0.353 0.484 0.571
C -0.486 -0.955 0.415
N -0.566 -2.080 0.264
C 0.644 0.987 -0.481
F 1.811 0.349 -0.289
F 0.176 0.657 -1.696
H 0.008 0.687 1.579
H -1.336 0.934 0.430
H -0.632 -3.077 0.122
H 0.789 2.062 -0.415

10
transition state, 44.6 kcal/mol above the reactant
C -0.618 0.485 0.343
C -0.023 -0.894 0.234
N -0.362 -1.979 0.660
C 0.429 1.246 -0.374
F 1.143 -0.609 -0.569
F 0.216 1.639 -1.542
H -0.698 0.804 1.381
H -1.579 0.553 -0.163
H 0.192 -2.803 0.453
H 1.351 1.609 0.072

10
product, 41.5 kcal/mol relative to the reactant
C -0.563 0.314 -0.064
C 0.171 -0.939 0.364
N -0.219 -1.620 1.318
C 0.299 1.384 -0.477
F 1.227 -1.155 -0.437
F -0.069 2.571 -0.361
H -1.339 0.626 0.631
H -1.056 0.075 -1.036
H 0.330 -2.454 1.510
H 1.272 1.247 -0.949

Changing bonds at start, saddle and product (Å; atoms numbered as listed): C4-F5 1.34, 2.00, 2.70; C2-F5 2.73, 1.44, 1.34